Addition, calculated barrier (electronic energies, gas phase; relative to separate molecules; closed-shell steps only; machine-learned potential)

(barrier; kcal/mol)
C#CP(C)C=N.NC(O)S | C=C(SC(N)O)P(C)C=N | 64 ± 2
C=C1C(=O)N1C.O=C(O)C(O)F | CN1C(=O)[C@@H]1COC(=O)[C@H](O)F | 59 ± 1
COC(C)(N)S.N=NC=O | COC(C)(N)SN/N=C\O | 24 ± 1
CO[C@@H]1N[C@H]1C.O=NC1=CN1 | CO[C@@H]1N[C@]1(C)[C@H]1N/C1=N/O | 39 ± 1
CC(S)=C(N)N.S=CC1=NS1 | C[C@@]([S-])(C(N)=[NH2+])[C@@]1(C=S)NS1 | 2 ± 1
NC1=C(O)C1.S=C1CCCO1 | N[C@@H]1C[C@@]1(O)SC1=CCCO1 | 23 ± 1